Isomers by computed energy, kcal/mol (gas phase, no zero-point energy; best shapes found; from a machine-learned potential, ±0.4 kcal/mol)

N=C[SiH](S)C(=O)O  0.0
[CH]N[SiH](S)C(=O)O  23.7
OC(=S)[SiH]1CN1O  76.7
O[C@@]1(S)ON2C[Si@H]21  98.8

N#CC(Cl)(NO)C(N)(N)Cl  0.0
N=C1ONC1(Cl)C(N)(N)Cl  8.1
N=C1N[C@@](N)(Cl)[C@@]1(Cl)NO  8.4

C[C@@]12C=C[C@]1(C)O[C@@H](O)O2  0.0
C=C1C[C@@H]2O[C@H](O)O[C@]12C  2.7
C[C@@]12CC=C1CO[C@@H](O)O2  13.8
C=C1C=CC1(C)OC(O)O  16.4
C=C=C/C=C(\C)OC(O)O  18.7

C=C(C)C(=O)OC#CC  0.0
CC#COC(O)=C1CC1  45.6
C=C1CC1(O)OC#CC  47.6